Calculated reactions, lowest barriers found (gas phase, no zero-point energy; products apart; from a machine-learned potential, ±0.6 kcal/mol)

Start: C=C(CC(O)(Cl)Cl)OC
- COC(C)(Cl)CC(=O)Cl: barrier 30.2 kcal/mol   reaction energy -16.7 kcal/mol
- C=C(CC(=O)Cl)OC.Cl: barrier 34.9 kcal/mol   reaction energy 0.3 kcal/mol
- C=C(/C=C(/O)Cl)OC.Cl: barrier 51.2 kcal/mol   reaction energy 18.8 kcal/mol
- C=C(O)CC(Cl)(Cl)OC: barrier 79.2 kcal/mol   reaction energy 1.8 kcal/mol
- C#CCC(O)(Cl)Cl.CO: barrier 84.9 kcal/mol   reaction energy 36.8 kcal/mol


Start: C=C(NOC)C(C)CO
- C=O.CC(=N)C(C)CO: barrier 32.5 kcal/mol   reaction energy -29.8 kcal/mol
- CO/N=C(/C)C(C)CO: barrier 53.9 kcal/mol   reaction energy -13.1 kcal/mol
- CON[C@@H]1COC[C@@H]1C: barrier 85.2 kcal/mol   reaction energy -3.6 kcal/mol